Loss of isocyanic acid: 6 computed examples (gas phase, electronic energies; products apart; closed-shell steps only; machine-learned potential, ±0.5 kcal/mol)

barrier, reaction energy in kcal/mol
- C[C@@H]1C[C@H](OC#N)O1 → CC1C=CO1.N=C=O: 31, +5
- N#COC1CCO1 → C1=COC1.N=C=O: 32, +5
- NC(=O)CC(=O)F → C=C(O)F.N=C=O: 52, +39
- CN[SiH2]OC=N → CN[SiH3].N=C=O: 68, +36
- CP(CBr)N=C=O → C=PCBr.N=C=O: 70, +39
- CP(CBr)N=C=O → C/P=C\Br.N=C=O: 71, +36